Lowest calculated barriers found (gas phase, electronic energies; products apart, ions in contact; closed-shell steps only; ±2 kJ/mol)

From CB(N)C(C)OCS

| product | barrier (kJ/mol) | reaction energy (kJ/mol) |
|---|---|---|
| C=S.CB(N)C(C)O | 152 | +84 |
| CCOCSB(C)N | 222 | -69 |
| C=CB(C)N.OCS | 277 | +65 |
| CB=N.CCOCS | 354 | +127 |

From C/C(O)=C(\F)N(C)CF

| product | barrier (kJ/mol) | reaction energy (kJ/mol) |
|---|---|---|
| CC(=O)C(F)N(C)CF | 263 | -40 |
| C=C=C(F)N(C)CF.O | 371 | +139 |
| C=N/C(F)=C(/C)O.CF | 394 | +70 |
| C/C(F)=C(\O)N(C)CF | 414 | +10 |
| C.CN(CF)C(F)=C=O | 418 | +134 |

From N=NC(=O)/C(=C\S)CO

| product | barrier (kJ/mol) | reaction energy (kJ/mol) |
|---|---|---|
| N=N/C(O)=C(/C=S)CO | 31 | -3 |
| N#N.O[C]/C(=C\S)CO | 121 | +34 |

From C=NC1=NCC1[SiH3]

| product | barrier (kJ/mol) | reaction energy (kJ/mol) |
|---|---|---|
| C=NC(=C[SiH3])N=C | 140 | -11 |
| CN=C=NCC=[SiH2] | 198 | +58 |
| C=NC1=[NH+]CC1[SiH2-] | 255 | +144 |
| C/N=C1\N=CC1[SiH3] | 349 | -6 |

From CC(=O)CCC(=O)C[O-]

| product | barrier (kJ/mol) | reaction energy (kJ/mol) |
|---|---|---|
| C/C([O-])=C\CC(=O)CO | 26 | -11 |
| CC(=O)C/C=C(\[O-])CO | 64 | -56 |
| CC1(O)CC=C(C[O-])O1 | 211 | +78 |
| C=C([O-])COCC(C)=O | 281 | +45 |

From CC(C)=C(CN)CBr

| product | barrier (kJ/mol) | reaction energy (kJ/mol) |
|---|---|---|
| Br.C=C(C)C(=C)CN | 155 | +79 |
| C=C1C[NH2+]C1(C)C.[Br-] | 188 | +47 |
| C=N.CC(C)=CCBr | 429 | +94 |